Computed reactions, easiest found (gas phase, electronic energies; products apart; closed-shell steps only)

C=C(C)C(F)(F)F
  CC(CF)=C(F)F   barrier 78.4 ± 0.5 kcal/mol; energy change 17.9 ± 0.5 kcal/mol
  CC1(F)CC1(F)F   barrier 85.4 ± 0.5 kcal/mol; energy change 27.8 ± 0.5 kcal/mol
  C#CC.FC(F)F   barrier 132.2 ± 0.5 kcal/mol; energy change 38.6 ± 0.5 kcal/mol
  C=C=C(F)F.CF   barrier 136.2 ± 0.5 kcal/mol; energy change 65.0 ± 0.5 kcal/mol

C/C=C\C
  C=CC=C.[H][H]   barrier 68.4 ± 0.2 kcal/mol; energy change 34.6 ± 0.2 kcal/mol
  C=CCC   barrier 89.4 ± 0.2 kcal/mol; energy change 1.4 ± 0.2 kcal/mol

CC#C/C=C(/C)OC
  CC#CC(C)C(C)=O   barrier 60.0 ± 2.0 kcal/mol; energy change -19.4 ± 0.3 kcal/mol
  C=O.CC#C/C=C/C   barrier 78.0 ± 2.0 kcal/mol; energy change 14.6 ± 0.3 kcal/mol
  C=C(C=C=CC)OC   barrier 78.2 ± 0.3 kcal/mol; energy change 2.5 ± 0.3 kcal/mol
  C=C=CC#CC.CO   barrier 80.0 ± 0.3 kcal/mol; energy change 35.7 ± 0.3 kcal/mol

CC(=O)/C(C)=C\C1CCC1
  CC1=C(\C)OCCC\C=C\1   barrier 60.0 ± 0.4 kcal/mol; energy change 26.2 ± 0.4 kcal/mol

C/C(=C/CN)c1ccco1
  C/C(=C1/CC=CO1)C1CN1   barrier 66.5 ± 0.8 kcal/mol; energy change 27.8 ± 0.7 kcal/mol
  CC1=CCNC1/C=C\C=O   barrier 92.2 ± 2.1 kcal/mol; energy change 9.4 ± 0.7 kcal/mol

CC(=O)N/C(C)=C\[Si](C)(C)C
  C.CC(=O)/N=C(\C)C=[Si](C)C   barrier 56.7 ± 0.8 kcal/mol; energy change 46.9 ± 0.8 kcal/mol
  CC(=O)/N=C(\C)C[Si](C)(C)C   barrier 59.9 ± 0.8 kcal/mol; energy change 1.3 ± 0.8 kcal/mol
  C=C=C[Si](C)(C)C.CC(=N)O   barrier 67.5 ± 0.8 kcal/mol; energy change 41.4 ± 0.8 kcal/mol
  CC(=O)/N=C(/C)C[Si](C)(C)C   barrier 79.6 ± 0.8 kcal/mol; energy change 0.1 ± 0.8 kcal/mol
  C.C/C(=C/[Si](C)(C)C)N=C=O   barrier 82.8 ± 0.8 kcal/mol; energy change 12.4 ± 0.8 kcal/mol
  CC1=N[C@@H](C)O[C@@H]1[Si](C)(C)C   barrier 91.1 ± 0.9 kcal/mol; energy change 11.1 ± 0.8 kcal/mol
  C.CC(=O)N=C=C[Si](C)(C)C   barrier 101.5 ± 0.8 kcal/mol; energy change 27.6 ± 0.8 kcal/mol

C/C=C/CF
  C=CC(C)F   barrier 62.1 ± 0.4 kcal/mol; energy change -1.6 ± 0.3 kcal/mol
  C[C@@H]1C[C@H]1F   barrier 71.6 ± 2.0 kcal/mol; energy change 8.1 ± 0.3 kcal/mol
  C=CC=C.F   barrier 73.5 ± 0.4 kcal/mol; energy change 10.4 ± 0.3 kcal/mol
  C=C=CC.F   barrier 76.1 ± 0.4 kcal/mol; energy change 23.2 ± 0.4 kcal/mol
  CC/C=C/F   barrier 77.2 ± 0.4 kcal/mol; energy change 0.5 ± 0.3 kcal/mol
  C=CCCF   barrier 83.9 ± 0.4 kcal/mol; energy change 1.5 ± 0.3 kcal/mol
  C=C/C=C/F.[H][H]   barrier 91.2 ± 0.4 kcal/mol; energy change 34.1 ± 0.4 kcal/mol
  C=C/C=C\F.[H][H]   barrier 93.5 ± 0.4 kcal/mol; energy change 33.6 ± 0.3 kcal/mol
  C#CC.CF   barrier 107.5 ± 0.3 kcal/mol; energy change 36.9 ± 0.3 kcal/mol

CC(C)=CC1CCC1
  C=C(C)/C=C/CCC   barrier 62.6 ± 0.3 kcal/mol; energy change -7.9 ± 0.3 kcal/mol

C/C(=C\c1cccs1)[Si](C)(C)C
  C=C(/C=C1\CC=CS1)[Si](C)(C)C   barrier 46.3 ± 0.8 kcal/mol; energy change 20.6 ± 0.8 kcal/mol
  C[Si](C)(C)C/C=C\c1cccs1   barrier 68.6 ± 0.9 kcal/mol; energy change -0.8 ± 0.8 kcal/mol
  C=C=Cc1cccs1.C[SiH](C)C   barrier 104.5 ± 0.8 kcal/mol; energy change 44.4 ± 0.8 kcal/mol
  C=C=CC(=S)/C=C(\C)[Si](C)(C)C   barrier 108.3 ± 0.8 kcal/mol; energy change 45.9 ± 0.8 kcal/mol

C/C(=C\c1ccccc1)C(F)(F)F
  C=C(/C=C1/C=CC=CC1)C(F)(F)F   barrier 54.0 ± 1.0 kcal/mol; energy change 31.8 ± 0.9 kcal/mol

C/C(=C\S(C)(=O)=O)B(O)O
  C=C(C=S(C)(=O)O)B(O)O   barrier 47.8 ± 0.7 kcal/mol; energy change 39.1 ± 0.7 kcal/mol
  CC(=C=S(C)(=O)O)B(O)O   barrier 59.8 ± 0.7 kcal/mol; energy change 51.8 ± 0.7 kcal/mol
  C=S(=O)(O)/C=C(\C)B(O)O   barrier 63.0 ± 0.7 kcal/mol; energy change 47.1 ± 0.7 kcal/mol
  CC1(CS(C)(=O)=O)OB1O   barrier 68.3 ± 0.7 kcal/mol; energy change 25.8 ± 0.7 kcal/mol
  C.C=C(C=S(=O)=O)B(O)O   barrier 77.5 ± 0.7 kcal/mol; energy change 32.1 ± 0.7 kcal/mol

C/C(=C/S(C)=O)CF
  C/C(=C/[S+](C)O)[CH-]F   barrier 40.8 ± 0.6 kcal/mol; energy change 20.9 ± 0.6 kcal/mol